Computed reactions, easiest found (gas phase, electronic energies; reactants and products apart; closed-shell steps only)

product, barrier, reaction energy (kcal/mol)

C[C@@H]1C=CN([C@@H](F)N(C)C)C1
C=C(C)C/C=N/C(F)N(C)C	74.4 ± 0.8	+10.3 ± 0.8
CC(C)=C/C=N/C(F)N(C)C	79.6 ± 0.8	+5.3 ± 0.8

* * *

COC1=C(O)OCB(C)C1
COC1=C[BH-](C)C[O+]=C1O	28.1 ± 0.7	+18.8 ± 0.7  ([1,2] hydrogen shift)
COC(=C=O)CB(C)CO	48.2 ± 0.7	+21.8 ± 0.7
COC1CB(C)COC1=O	60.0 ± 0.7	-21.0 ± 0.7
C[OH+]C1=C(O)OC[B-](C)=C1	71.0 ± 0.7	+63.7 ± 0.7  ([1,3] hydrogen shift)

* * *

CN/C(=C\C=O)[SiH2]P
C/N=C(/C=C\O)[SiH2]P	8.9 ± 0.6	+6.4 ± 0.6  ([1,5] hydrogen shift)
CNC1(CC=O)[SiH2]P1	50.7 ± 0.6	+21.4 ± 0.6
C/N=C(/CC=O)[SiH2]P	62.9 ± 0.6	+9.8 ± 0.6  ([1,3] hydrogen shift)
CNC(=C=CO)[SiH2]P	76.8 ± 0.6	+30.1 ± 0.6  ([1,3] hydrogen shift)
CO/C=C\C(=N)[SiH2]P	80.8 ± 0.7	+19.8 ± 0.6  ([1,5] shift of a group)

* * *

C/N=C\C(=O)O.CC=C=C(N)N
C/C=C(\C(=N)N)C(NC)C(=O)O	4.6 ± 0.8	-47.5 ± 0.8  (addition)

* * *

C/C=C/N=C(C)/C=C\S
C/C=C/N/C(C)=C\C=S	1.4 ± 0.6	-9.4 ± 0.6  ([1,5] hydrogen shift)

* * *

CCCC1(C)ON1BS
CCCC(C)=O.N=BS	37.4 ± 0.6	-33.6 ± 0.6
CCC/C(C)=N/OBS	38.1 ± 0.6	-28.9 ± 0.6
CC/C=C(/C)N(O)BS	57.5 ± 0.7	-10.6 ± 0.6
C=C(CCC)N(O)BS	58.8 ± 0.7	-9.5 ± 0.6

* * *

CCC(=C=N)/N=C(\F)NC
CCC(=C=N)N=C=NC.F	44.4 ± 0.7	+19.2 ± 0.7  (loss of hydrogen fluoride)
CC/C(C#N)=N/C(F)NC	46.6 ± 0.7	-16.9 ± 0.7  ([1,5] hydrogen shift)
CCC(=C=N)N/C(F)=N/C	52.6 ± 0.7	+4.0 ± 0.7  ([1,3] hydrogen shift)
CC/C([C]N)=N/C(F)=N\C	61.3 ± 0.7	+23.1 ± 0.7  ([1,6] hydrogen shift)
CNC(F)/N=C1/CCC1=N	85.1 ± 0.8	+2.4 ± 0.7

* * *

C=NCC(N)P(F)F
C=NC.N=CP(F)F	52.1 ± 0.6	+26.3 ± 0.6
C=NCC=N.FPF	57.2 ± 0.6	+28.6 ± 0.6
FP(F)C1CNCN1	57.9 ± 0.6	-7.5 ± 0.6
C=N/C=C/P(F)F.N	66.7 ± 0.6	+13.1 ± 0.6  (loss of ammonia)
C=NC/C(N)=P/F.F	73.2 ± 0.6	+34.4 ± 0.6  (loss of hydrogen fluoride)
FP(F)C1CN=CN1.[H][H]	81.8 ± 0.6	+11.5 ± 0.6  (loss of hydrogen)

* * *

C[SiH2]C(C)(CBr)CCN
C=CC(C)(CBr)[SiH2]C.N	67.7 ± 0.7	+13.2 ± 0.6  (loss of ammonia)
CC[C@@](C)(CBr)[Si@@H](C)N	81.6 ± 0.7	-31.7 ± 0.6
C/C(=C/CN)CBr.C[SiH3]	92.2 ± 0.7	+26.9 ± 0.6
CCCC(C)(CBr)[SiH2]N	96.5 ± 0.7	-20.9 ± 0.6
C=[SiH2].CC(CBr)CCN	97.5 ± 0.6	+49.4 ± 0.6
C=N.C[SiH2]C(C)(C)CBr	105.3 ± 0.6	+19.9 ± 0.6

* * *

CC#CC1(CO)C2=C1S2
CC1=C/C(=C2/[C]S2)CO1	80.0 ± 0.7	-68.0 ± 0.6

* * *

CC#CO[C@@]1(C)CCC[C@@H]1C
C=C1CCCC1C.CC=C=O	36.0 ± 0.4	-8.4 ± 0.5
CC1=CCCC1C.CC=C=O	85.5 ± 2.0	-11.7 ± 0.5

* * *

C[C@@H]1C[C@]1(CN)[C@@H](C)Br
Br.C=C[C@@]1(CN)C[C@H]1C	52.8 ± 0.6	+22.2 ± 0.7  (loss of hydrogen bromide)
C=C(C)[C@H](CN)[C@@H](C)Br	72.1 ± 2.1	-4.3 ± 0.6